Computed activation energies (electronic energies, gas phase; ±0.5 kcal/mol)

NC/C(=C\O)CO
- NCC(C=O)CO: barrier 44.5 kcal/mol
- C=C(C=O)CN.O: barrier 75.2 kcal/mol
- NCC1(CO)CO1: barrier 80.4 kcal/mol
- C=O.NC/C=C\O: barrier 86.7 kcal/mol